Computed reactions and their energies (gas phase, no zero-point energy; products apart; from a machine-learned potential, ±2 kJ/mol)

# N=C(SS)N(O)CO
* C=O.N/C(=N\O)SS, ΔE = +58 kJ/mol  (loss of formaldehyde)
* C=O.N=C(NO)SS, ΔE = +90 kJ/mol  (loss of formaldehyde)
* N=C(SS)/[N+]([O-])=C/O.[H][H], ΔE = +120 kJ/mol  (loss of hydrogen)
* N=C(/N=C\O)SS.O, ΔE = -161 kJ/mol  (loss of water)

* * *

# C[BH-](C)O[P+](O)(O)OC(=O)CC(C)C
* CB(C)OP(=O)(O)O.CC(C)CC=O, ΔE = -70 kJ/mol
* C[BH-](C)O/C(CC(C)C)=[O+]\P(=O)(O)O, ΔE = +30 kJ/mol

* * *

# CB[C@H](C)[C@@H](C)CF
* CBF.C[C@H]1C[C@@H]1C, ΔE = -75 kJ/mol
* CCB(C)C(C)CF, ΔE = -38 kJ/mol
* CB/C(C)=C/C.CF, ΔE = +86 kJ/mol  (loss of fluoromethane)